Lowest calculated barriers found (gas phase, no zero-point energy; reactants and products apart; closed-shell steps only; machine-learned potential)

reaction, barrier, reaction energy (kcal/mol)
CC([SiH3])CC(C)(C)F -> CC(C)=CC(C)[SiH3].F | 60.6 ± 0.6 | 15.3 ± 0.6
CC([SiH3])CC(C)(C)F -> C=C(C)CC(C)[SiH3].F | 60.7 ± 0.6 | 17.5 ± 0.6
CC([SiH3])CC(C)(C)F -> CC1CC1(C)C.F[SiH3] | 61.2 ± 0.6 | -10.0 ± 0.6
CC([SiH3])CC(C)(C)F -> CC(C)CC(C)[SiH2]F | 62.7 ± 0.6 | -45.4 ± 0.6
CC([SiH3])CC(C)(C)F -> C.C=C(F)CC(C)[SiH3] | 96.7 ± 2.1 | 23.9 ± 0.6
CC(C)=CC=N.N/C(=C/Cl)CS -> CC1(C)C=CN[C@@](N)(CS)[C@H]1Cl | 25.9 ± 0.8 | -34.8 ± 0.8
BN(C)CCl.C/N=C(/O)S -> CN(BN(C)C(O)S)CCl | 26.5 ± 0.7 | -32.6 ± 0.7
BN(C)CCl.C/N=C(/O)S -> C/N=C\S.CN(BO)CCl | 45.6 ± 0.7 | -33.8 ± 0.7
C#CC(CC)(CS)OC -> C=C=C(CC)OC.C=S | 42.1 ± 0.6 | 24.1 ± 0.6
C#CC(CC)(CS)OC -> C=C=C(CC)CS.C=O | 46.5 ± 0.6 | 8.3 ± 0.6
C#CC(CC)(CS)OC -> CCC1(OC)C=CSC1 | 59.5 ± 0.6 | -34.5 ± 0.6
C#CC(CC)(CS)OC -> C=C.C=C=C(CS)OC | 62.4 ± 0.6 | 24.0 ± 0.6
C#CC(CC)(CS)OC -> C#CC(CC)OC.C=S | 103.6 ± 0.7 | 28.4 ± 0.6
O=C1OC[C@@H](SNS)C[C@H]1O -> O=CCC(CO[C]O)SNS | 57.9 ± 0.8 | 53.0 ± 0.8
O=C1OC[C@@H](SNS)C[C@H]1O -> CC(COC(=O)C=O)SNS | 97.5 ± 0.8 | 12.0 ± 0.8
NC1=CC2(F)ON12 -> NC1=N[C@@]2(F)O[C@@H]12 | 0.7 ± 0.5 | -24.8 ± 0.5
NC1=CC2(F)ON12 -> Nc1cc(F)on1 | 19.2 ± 0.5 | -58.7 ± 0.5
C#COC(O)C(C)=C=S -> C/C(=C/O)C(=S)C=C=O | 18.8 ± 0.6 | -50.9 ± 0.6
C#COC(O)C(C)=C=S -> C#CO.CC(=C=S)C=O | 27.0 ± 0.6 | 5.0 ± 0.6
C[C@@H]1CO[C@H](C)C(=O)[C@H]1CF -> C=C1C(=O)[C@@H](C)OC[C@H]1C.F | 60.0 ± 0.8 | 9.4 ± 0.8
C[C@@H]1CO[C@H](C)C(=O)[C@H]1CF -> C/C=C(\O)[C@@H](CF)[C@H](C)C=O | 70.4 ± 0.8 | 10.2 ± 0.8
C[C@@H]1CO[C@H](C)C(=O)[C@H]1CF -> C=CC(=O)[C@@H](CF)[C@H](C)CO | 71.8 ± 0.8 | 13.3 ± 0.8
C[C@@H]1CO[C@H](C)C(=O)[C@H]1CF -> CC1=C(O)[C@@H](CF)[C@H](C)CO1 | 73.8 ± 0.8 | 5.2 ± 0.8
C[C@@H]1CO[C@H](C)C(=O)[C@H]1CF -> CC1=CC(=O)C(C)OC1.CF | 83.6 ± 2.1 | 17.8 ± 0.8